[R]CS with ozone (hydrogen transfer between molecules): calculated barriers against R (gas phase, no zero-point energy; relative to separate molecules; products in contact; lowest routes found; from a machine-learned potential, ±2 kcal/mol)

R = trifluoromethyl: FC(F)(F)CS.O=[O+][O-] → FC(F)(F)C=[SH+].[O-]OO

barrier, reaction energy (kcal/mol)
- 4-chlorophenyl  16  +1
- ethyl  18  +11
- cyclobutyl  19  +10
- H  19  +12
- formyl  20  -2
- propargyl  20  +13
- acetyl  21  +5
- bromo  23  +12
- trifluoromethyl  23  +14
- trifluoromethoxy  24  +16
- difluoromethyl  25  +14
- fluoro  26  +17